Calculated reactions, lowest barriers found (gas phase, electronic energies; relative to separate molecules; products in contact; ±2 kcal/mol)

product, barrier, reaction energy (kcal/mol)

Reactions of CCC(=O)SN.CCOPC
CC/[O+]=P/C.CCC=O.N[S-]	53.2	+40.8